Easiest reactions found, calculated (electronic energies, gas phase; reactants and products apart; closed-shell steps only; from a machine-learned potential)

Reactions of CB[C@@H]1OC[C@H](N)[C@H]1N
- CBCOCC(N)C=N: barrier 70.5 ± 2.1 kcal/mol   reaction energy 14.6 ± 0.6 kcal/mol
- CBC(C=N)OCCN: barrier 97.1 ± 0.6 kcal/mol   reaction energy 16.3 ± 0.6 kcal/mol

---

Reactions of C=CCP(C)O
- C=CC.CP=O: barrier 26.2 ± 0.5 kcal/mol   reaction energy 22.6 ± 0.4 kcal/mol  (loss of propene)
- C=CC.C=PO: barrier 50.3 ± 0.4 kcal/mol   reaction energy 27.5 ± 0.4 kcal/mol  (loss of propene)
- C=C/C=P/C.O: barrier 63.7 ± 0.4 kcal/mol   reaction energy 31.7 ± 0.4 kcal/mol  (loss of water)
- C=CCP=C.O: barrier 65.6 ± 0.4 kcal/mol   reaction energy 38.6 ± 0.4 kcal/mol  (loss of water)
- C/C=C\P(C)O: barrier 82.2 ± 0.4 kcal/mol   reaction energy 0.5 ± 0.4 kcal/mol  ([1,3] hydrogen shift)

---

Reactions of C/C=C(/N)P.N=C1CC1(N)F
- C[C@@H](N[C@H]1C[C@]1(N)F)C(N)=P: barrier 28.1 ± 0.8 kcal/mol   reaction energy -36.5 ± 0.8 kcal/mol  (addition)
- C/C=C(/N)P[C@@]1(N)C[C@@]1(N)F: barrier 60.6 ± 0.8 kcal/mol   reaction energy -37.6 ± 0.8 kcal/mol  (addition)

---

Reactions of C[C@@]1(Br)N=CC=C[C@@H]1F
- CC1=NC=C[C@H](Br)[C@@H]1F: barrier 19.7 ± 0.7 kcal/mol   reaction energy -3.1 ± 0.6 kcal/mol  ([1,5] shift of a group)
- C\C(Br)=N/C=C\C=C\F: barrier 42.3 ± 0.6 kcal/mol   reaction energy 15.2 ± 0.6 kcal/mol  (ring opening)
- CC1(Br)NC=CC=C1F: barrier 46.9 ± 0.6 kcal/mol   reaction energy -10.7 ± 0.6 kcal/mol  ([1,5] hydrogen shift)
- CC1=NC=CCC1(F)Br: barrier 52.5 ± 0.6 kcal/mol   reaction energy -4.5 ± 0.6 kcal/mol
- C[C@@H]1C=CN=C(Br)[C@H]1F: barrier 56.6 ± 0.6 kcal/mol   reaction energy 0.8 ± 0.6 kcal/mol  ([1,5] shift of a group)
- F[C@H]1CC=CN2C[C@]12Br: barrier 65.0 ± 2.1 kcal/mol   reaction energy 20.2 ± 0.6 kcal/mol

---

Reactions of FC1(Cl)NO1.N=CC=C=CO
- N=C/C=C1/O[C@@](F)(Cl)N[C@@H]1O: barrier 33.3 ± 2.4 kcal/mol   reaction energy -99.8 ± 0.8 kcal/mol

---

Reactions of NSN1CC1.OC1=NNC1
- NSN1CC1.O=C1CNN1: barrier 1.0 ± 0.7 kcal/mol   reaction energy -12.7 ± 0.7 kcal/mol  (hydrogen shift, carried by another molecule)
- NSNCCN1NCC1=O: barrier 32.6 ± 0.7 kcal/mol   reaction energy -50.0 ± 0.7 kcal/mol

---

Reactions of CC(=N)/C(C)=N/CO
- C=O.CC(=N)C(C)=N: barrier 45.0 ± 0.6 kcal/mol   reaction energy 16.2 ± 0.6 kcal/mol  (loss of formaldehyde)
- C=NC(=C)C(C)=N.O: barrier 58.4 ± 0.6 kcal/mol   reaction energy 17.3 ± 0.6 kcal/mol  (loss of water)
- C.C/C(C#N)=N\CO: barrier 102.0 ± 0.6 kcal/mol   reaction energy 12.2 ± 0.6 kcal/mol  (loss of methane)

---

Reactions of CO/C(C)=C1/CN=N1
- C=C=C(C)OC.N#N: barrier 31.1 ± 2.1 kcal/mol   reaction energy -42.2 ± 0.6 kcal/mol  (retro-[2+2] cycloaddition)
- C=NN=C=C(C)OC: barrier 43.1 ± 0.6 kcal/mol   reaction energy 9.4 ± 0.6 kcal/mol  (ring opening)
- CC(=O)C1(C)CN=N1: barrier 67.3 ± 2.1 kcal/mol   reaction energy -21.4 ± 0.6 kcal/mol  ([1,3] shift of a group)
- COC(C)C1=CN=N1: barrier 79.3 ± 0.6 kcal/mol   reaction energy 28.3 ± 0.6 kcal/mol  ([1,3] hydrogen shift)
- C=C=C1CN=N1.CO: barrier 82.9 ± 0.6 kcal/mol   reaction energy 38.1 ± 0.6 kcal/mol  (loss of methanol)